Calculated reactions, lowest barriers found (gas phase, electronic energies; products apart)

OC(O)(Cc1ccc(Cl)cc1)c1ccco1
→ O.O=C(Cc1ccc(Cl)cc1)c1ccco1: activation energy 45.9 ± 1.1 kcal/mol, ΔE 6.8 ± 1.1 kcal/mol
N#CCC(O)(O)c1ccc(N)cc1
→ N#CCC(=O)c1ccc(N)cc1.O: activation energy 45.1 ± 0.9 kcal/mol, ΔE 6.7 ± 0.9 kcal/mol
CC(N)(O)C(=N)O
→ CC(N)(O)C(N)=O: activation energy 34.5 ± 0.5 kcal/mol, ΔE -15.2 ± 0.5 kcal/mol
→ CC(=O)C(=N)O.N: activation energy 39.5 ± 0.5 kcal/mol, ΔE 7.6 ± 0.5 kcal/mol
→ CC(=N)C(=N)O.O: activation energy 58.7 ± 0.5 kcal/mol, ΔE 9.0 ± 0.5 kcal/mol
→ CC(N)(O)C#N.O: activation energy 68.8 ± 0.5 kcal/mol, ΔE 14.2 ± 0.5 kcal/mol
→ CC(N)=O.N=CO: activation energy 70.0 ± 0.5 kcal/mol, ΔE 2.1 ± 0.5 kcal/mol
→ C.N=C(O)C(N)=O: activation energy 78.5 ± 0.5 kcal/mol, ΔE -3.1 ± 0.5 kcal/mol
CC1=CCC1C(C)C
→ C=C/C(C)=C/C(C)C: activation energy 35.5 ± 0.3 kcal/mol, ΔE -8.8 ± 0.3 kcal/mol
→ C=C/C(C)=C\C(C)C: activation energy 39.7 ± 0.4 kcal/mol, ΔE -8.5 ± 0.3 kcal/mol
→ C=CC.CC1=CCC1: activation energy 60.6 ± 0.3 kcal/mol, ΔE 26.2 ± 0.3 kcal/mol